Easiest reactions found, calculated (gas phase, no zero-point energy; relative to separate molecules; products apart, ions in contact; closed-shell steps only)

# BC(=C=O)OC.C1CNNC1
1. B/C(OC)=C(\O)C1CCNN1; Ea = 2.73 ± 0.04 eV   reaction energy -1.09 ± 0.03 eV  (addition)

# C1=C(Cc2ccccc2)C1.c1ccoc1
1. C1=C[C@@H]([C@H]2C/C2=C/c2ccccc2)CO1; Ea = 1.60 ± 0.03 eV   reaction energy -1.05 ± 0.03 eV  (addition)

# CC#CC1=CC1.CS
1. CC=C=C1CC1SC; Ea = 1.41 ± 0.03 eV   reaction energy -1.53 ± 0.02 eV  (addition)
2. CSC(C)=C=C1CC1; Ea = 1.65 ± 0.02 eV   reaction energy -1.63 ± 0.02 eV  (addition)

# CBC.FC1=CC1
1. CB(C)[C@@H]1C[C@H]1F; Ea = -0.08 ± 0.02 eV   reaction energy -2.93 ± 0.02 eV  (addition)
2. CB[C@@H]1C[C@@]1(C)F; Ea = 0.25 ± 0.02 eV   reaction energy -2.64 ± 0.02 eV
3. CB(C)C1=C(F)C1.[H][H]; Ea = 0.89 ± 0.02 eV   reaction energy -0.38 ± 0.02 eV
4. CB(C)C/C=C/F; Ea = 1.00 ± 0.02 eV   reaction energy -3.10 ± 0.02 eV
5. C1=CC1.CB(C)F; Ea = 1.25 ± 0.02 eV   reaction energy -2.62 ± 0.02 eV

# COC[S+](C)C(=O)CC1CO1
1. COC[S+](C)C(=O)/C=C\CO; Ea = 1.99 ± 0.03 eV   reaction energy -0.47 ± 0.03 eV
2. COC[S+](C)/C(O)=C/C1CO1; Ea = 3.56 ± 0.04 eV   reaction energy +0.27 ± 0.03 eV

# NN.[SiH3]C1=CC1
1. C1=CC1.NN[SiH3]; Ea = 1.78 ± 0.02 eV   reaction energy -0.17 ± 0.02 eV

# Clc1ccc(C2=CC2)cc1.O=[O+][O-]
1. Clc1ccc([C@@]23C[C@@H]2OOO3)cc1; Ea = -0.01 ± 0.04 eV   reaction energy -3.12 ± 0.04 eV  ([3+2] cycloaddition)
2. ClC1=CC=C(C2=CC2)[C@@H]2OOO[C@H]12; Ea = 0.61 ± 0.05 eV   reaction energy -1.02 ± 0.05 eV  (cycloaddition)
3. ClC1=C[C@@H]2OOO[C@]2(C2=CC2)C=C1; Ea = 0.62 ± 0.05 eV   reaction energy -0.77 ± 0.05 eV  (cycloaddition)

# CBC.CCC1=CC1
1. CC[C@@H]1C[C@H]1B(C)C; Ea = -0.11 ± 0.02 eV   reaction energy -2.68 ± 0.02 eV  (addition)
2. C/C=C(/CC)B(C)C; Ea = 1.02 ± 0.02 eV   reaction energy -2.79 ± 0.02 eV
3. CCC1=CC1B(C)C.[H][H]; Ea = 1.05 ± 0.02 eV   reaction energy -0.05 ± 0.02 eV
4. CB(C)C(C)C1=CC1.[H][H]; Ea = 1.32 ± 0.02 eV   reaction energy +0.13 ± 0.02 eV
5. C.CBCCC1=CC1; Ea = 1.70 ± 0.02 eV   reaction energy -0.03 ± 0.02 eV

# C#CCC1COCO1
1. C1=COCO1.C=C=C; Ea = 2.64 ± 0.01 eV   reaction energy +1.12 ± 0.01 eV
2. C#C/C=C/COCO; Ea = 2.79 ± 0.01 eV   reaction energy +0.34 ± 0.01 eV
3. C1=C2CC2COCO1; Ea = 3.16 ± 0.02 eV   reaction energy +0.26 ± 0.01 eV
4. C#CC/C=C/OCO; Ea = 3.65 ± 0.01 eV   reaction energy +0.35 ± 0.01 eV
5. C#CCC(=C)OCO; Ea = 3.68 ± 0.01 eV   reaction energy +0.21 ± 0.01 eV
6. C#CCC(C=O)OC; Ea = 3.69 ± 0.09 eV   reaction energy +0.26 ± 0.01 eV
7. C#CCC(=O)COC; Ea = 3.75 ± 0.09 eV   reaction energy +0.11 ± 0.01 eV
8. C#CCCCOC=O; Ea = 3.82 ± 0.09 eV   reaction energy -0.80 ± 0.01 eV

# C=CC1=CC1.Nc1ccccc1
1. C=C[C@@]12C[C@@H]1[C@H]1C=C[C@]2(N)C=C1; Ea = 0.98 ± 0.04 eV   reaction energy -0.53 ± 0.04 eV  ([4+2] cycloaddition)
2. C=C[C@@]12C[C@@H]1[C@H]1C=C[C@@H]2C(N)=C1; Ea = 1.46 ± 0.09 eV   reaction energy -0.74 ± 0.04 eV  ([4+2] cycloaddition)
3. C[C@@H](C1=CC1)[C@@H]1C=CC=CC1=N; Ea = 1.81 ± 0.04 eV   reaction energy +0.21 ± 0.04 eV  (addition)

# CC1=[O+]COC1
1. CC1C=[O+]CO1; Ea = 1.26 ± 0.01 eV   reaction energy +0.46 ± 0.01 eV  ([1,2] hydrogen shift)
2. Cc1coc[o+]1.[H][H]; Ea = 2.37 ± 0.01 eV   reaction energy +0.83 ± 0.01 eV  (loss of hydrogen)
3. CC1COC=[O+]1; Ea = 2.81 ± 0.01 eV   reaction energy -0.58 ± 0.01 eV  ([1,3] hydrogen shift)
4. C=C1COC=[O+]1.[H][H]; Ea = 3.42 ± 0.01 eV   reaction energy +1.24 ± 0.01 eV  (loss of hydrogen)
5. C[C-]1C[OH+]C=[O+]1; Ea = 3.81 ± 0.01 eV   reaction energy +3.14 ± 0.01 eV  ([1,2] hydrogen shift)

# C/C(CF)=C1\OC1C
1. C[C@@H]1C(=O)[C@]1(C)CF; Ea = 1.25 ± 0.09 eV   reaction energy -0.25 ± 0.02 eV  ([1,3] shift of a group)
2. C[C@@H]1C(=O)[C@@]1(C)CF; Ea = 1.38 ± 0.09 eV   reaction energy -0.25 ± 0.02 eV  ([1,3] shift of a group)
3. C=C(C)C(=O)C(C)F; Ea = 1.84 ± 0.02 eV   reaction energy -1.32 ± 0.02 eV
4. C=C/C(O)=C(/C)CF; Ea = 2.24 ± 0.02 eV   reaction energy -0.84 ± 0.02 eV